Computed activation energies (gas phase, electronic energies; closed-shell steps only)

# CC(Cc1ccccc1)O[N+](=O)[O-]
→ CC(=O)Cc1ccccc1.O=NO: barrier 45.6 ± 1.0 kcal/mol
→ C=CCc1ccccc1.O=[N+]([O-])O: barrier 47.3 ± 0.9 kcal/mol


# CC(O[N+](=O)[O-])c1ccco1
→ C/C=C1\OC=CC1O[N+](=O)[O-]: barrier 36.4 ± 0.8 kcal/mol
→ CC(=O)c1ccco1.O=NO: barrier 43.0 ± 0.8 kcal/mol


# C#CC(C)O[N+](=O)[O-]
→ CC=C=CO[N+](=O)[O-]: barrier 40.7 ± 0.6 kcal/mol
→ C#CC(C)=O.O=NO: barrier 43.9 ± 0.6 kcal/mol
→ C#CC=C.O=[N+]([O-])O: barrier 46.8 ± 0.6 kcal/mol
→ CC(ON=O)C1=CO1: barrier 53.5 ± 2.1 kcal/mol


# CC(=O)OCCO[N+](=O)[O-]
→ CC(=O)OCC=O.O=NO: barrier 46.5 ± 0.8 kcal/mol
→ C=COC(C)=O.O=[N+]([O-])O: barrier 53.2 ± 0.7 kcal/mol
→ CC(=O)O[N+]1([O-])OCCO1: barrier 66.6 ± 0.7 kcal/mol


# CN(C)CCO[N+](=O)[O-]
→ CN(C)CC=O.O=NO: barrier 44.7 ± 0.6 kcal/mol
→ C=O.C=[N+](C)C.O=N[O-]: barrier 48.8 ± 2.1 kcal/mol
→ C=CN(C)C.O=[N+]([O-])O: barrier 49.1 ± 0.6 kcal/mol


# CS(=O)(=O)CCO[N+](=O)[O-]
→ CS(=O)(=O)CC=O.O=NO: barrier 45.8 ± 0.8 kcal/mol
→ C=CS(C)(=O)=O.O=[N+]([O-])O: barrier 48.6 ± 0.7 kcal/mol
→ C=O.CS(=O)(=O)CON=O: barrier 63.3 ± 2.1 kcal/mol
→ C=S(=O)(O)CCO[N+](=O)[O-]: barrier 65.4 ± 0.7 kcal/mol
→ CS1(=O)(CCON=O)OO1: barrier 90.0 ± 0.7 kcal/mol